Calculated reactions, lowest barriers found (gas phase, no zero-point energy; products apart)

CCS/N=C/N/C=N/C
  CCS/N=C/N=C/NC   Ea = 190 ± 3 kJ/mol, reaction energy -3 ± 3 kJ/mol  ([1,3] hydrogen shift)
  CCSN/C=N/C=N/C   Ea = 198 ± 3 kJ/mol, reaction energy 11 ± 3 kJ/mol  ([1,3] hydrogen shift)
  CCS/N=C/N(C)C=N   Ea = 222 ± 3 kJ/mol, reaction energy -7 ± 3 kJ/mol  ([1,3] shift of a group)

C=C(CC)C(F)C=S
  CC[C@]12CS[C@H]1[C@H]2F   Ea = 158 ± 9 kJ/mol, reaction energy 36 ± 2 kJ/mol
  CCC1=C(F)CSC1   Ea = 185 ± 2 kJ/mol, reaction energy -88 ± 2 kJ/mol
  C/C=C1\CSCC1F   Ea = 208 ± 9 kJ/mol, reaction energy -82 ± 2 kJ/mol
  C=C=CC.F/C=C/S   Ea = 250 ± 2 kJ/mol, reaction energy 157 ± 2 kJ/mol
  C=C1CC[C@H](S)[C@@H]1F   Ea = 261 ± 2 kJ/mol, reaction energy -73 ± 2 kJ/mol
  C=C(C=C=S)CC.F   Ea = 281 ± 2 kJ/mol, reaction energy 28 ± 2 kJ/mol  (loss of hydrogen fluoride)